Calculated barriers (gas phase, no zero-point energy; closed-shell steps only)

{"reactant": "C/N=N/[C@@H]1O[C@@H]1C", "reactions_kj_mol": [{"product": "CC=O.[CH]/N=N/C", "barrier": 187, "error": 2, "type": "retro-[2+1] cycloaddition"}]}


{"reactant": "N#C[SiH](CO)CCl", "reactions_kj_mol": [{"product": "[C-]#[N+]C[SiH](Cl)CO", "barrier": 216, "error": 2}, {"product": "[C-]#[N+]C[SiH](O)CCl", "barrier": 228, "error": 2}, {"product": "C[Si](O)(C#N)CCl", "barrier": 253, "error": 2}, {"product": "N#C[SiH](Cl)CCO", "barrier": 259, "error": 2}, {"product": "ClC[SiH]1CO1.[C-]#[NH+]", "barrier": 263, "error": 2}, {"product": "N#C[Si]1(CCl)CO1.[H][H]", "barrier": 266, "error": 2, "type": "loss of hydrogen"}, {"product": "C=O.N=C=[SiH]CCl", "barrier": 273, "error": 2, "type": "loss of formaldehyde"}, {"product": "CCl.N#C[SiH]1CO1", "barrier": 300, "error": 2, "type": "loss of chloromethane"}]}


{"reactant": "CON1CC1OC(F)(F)F", "reactions_kj_mol": [{"product": "CO/N=C(/C)OC(F)(F)F", "barrier": 244, "error": 3}, {"product": "CO.FC(F)(F)OC1=NC1", "barrier": 284, "error": 3, "type": "loss of methanol"}]}


{"reactant": "CC(=O)C1CPC1", "reactions_kj_mol": [{"product": "C=PC/C=C(/C)O", "barrier": 236, "error": 2}, {"product": "C=CC(C)=O.C=P", "barrier": 255, "error": 9, "type": "retro-[2+2] cycloaddition"}, {"product": "C=C(O)C1CPC1", "barrier": 289, "error": 2, "type": "[1,3] hydrogen shift"}, {"product": "CC(O)=C1CPC1", "barrier": 301, "error": 2, "type": "[1,3] hydrogen shift"}]}


{"reactant": "C[C@@H]1OC[C@@H]1[C@@H]1[BH2-][O+]1C", "reactions_kj_mol": [{"product": "C=CC1[BH2-][O+]1C.CC=O", "barrier": 280, "error": 9, "type": "retro-[2+2] cycloaddition"}]}


{"reactant": "CC(S)/N=N/CBr", "reactions_kj_mol": [{"product": "CC([S-])/[NH+]=N/CBr", "barrier": 141, "error": 2, "type": "[1,3] hydrogen shift"}, {"product": "CC1SN1NCBr", "barrier": 149, "error": 9}, {"product": "C=N[N-]C(C)[SH+]Br", "barrier": 222, "error": 9, "type": "[1,5] shift of a group"}, {"product": "C/C=N/N=C/Br.S", "barrier": 262, "error": 9, "type": "loss of hydrogen sulfide"}, {"product": "CC(S)N/N=C/Br", "barrier": 267, "error": 2, "type": "[1,3] hydrogen shift"}, {"product": "C/C(S)=N/NCBr", "barrier": 284, "error": 2, "type": "[1,3] hydrogen shift"}]}